Computed barriers and reaction energies (gas phase, no zero-point energy; reactants and products apart; ±0.6 kcal/mol)

CN(C)/[CH:3]=N/[OH:4].FC1([CH:2]=[CH2:1])CO1>>CN(C)[C@H:3](N=[O:4])[C@H:2]([C@@]1(F)CO1)[CH3:1]
broken O4–H5; formed C1–H5, C2–C3
activation energy 37.2 kcal/mol, ΔE = -5.7 kcal/mol

CN(C)/[CH:3]=N/[OH:4].FC1([CH:2]=[CH2:1])CO1>>CN(C)[C@@H:3](N=[O:4])[CH2:1][CH2:2][C@@]1(F)CO1
broken O4–H5; formed C1–C3, C2–H5
activation energy 38.0 kcal/mol, ΔE = -5.8 kcal/mol

CN(C)/[CH:4]=[N:5]/O.F[C:2]1(C=[CH2:1])C[O:3]1>>CN(C)[CH:4]1[O:3]C[C:2](F)=C[CH2:1][N:5]1O
broken C2–O3; formed C1–N5, O3–C4
activation energy 38.2 kcal/mol, ΔE = -24.4 kcal/mol

CCOC(/C=[N:1]/N)=N/[CH3:2]>>CCO/C(=C/[NH:1]N)N=[CH2:2]
broken C2–H3; formed N1–H3
activation energy 42.6 kcal/mol, ΔE = +17.8 kcal/mol

C/[N:4]=C(\C=N\N)[O:3][CH2:2][CH3:1]>>C[NH:4]C(/C=N/N)=[O:3].[CH2:1]=[CH2:2]
broken C1–H5, C2–O3; formed N4–H5
activation energy 47.9 kcal/mol, ΔE = +0.2 kcal/mol

CCOC(=N/C)/[CH:1]=[N:2]/[NH2:3]>>CCO/C(=N/C)[C:1]#[N:2].[NH3:3]
broken C1–H4, N2–N3; formed N3–H4
activation energy 60.7 kcal/mol, ΔE = -15.3 kcal/mol

C/N=C(\C=N\N)[O:3][CH2:2][CH3:1]>>C/N=C(\C=N\N)[OH:3].[CH2:1]=[CH2:2]
broken C1–H4, C2–O3; formed O3–H4
activation energy 70.9 kcal/mol, ΔE = +17.5 kcal/mol

C1OC(=[NH:1])[NH:2]CS1>>C1OC([NH2:1])=[N:2]CS1
broken N2–H3; formed N1–H3
activation energy 40.5 kcal/mol, ΔE = -7.3 kcal/mol

N=C1N[CH2:1][S:2][CH2:3][O:4]1>>N=C([NH+]=[CH2:1])[O-:4].[S:2]=[CH2:3]
broken C1–S2, C3–O4
activation energy 44.6 kcal/mol, ΔE = +45.0 kcal/mol

N=C1N[CH2:1][S:2]CO1>>N=C([NH+]=[CH2:1])OC[S-:2]
broken C1–S2
activation energy 54.2 kcal/mol, ΔE = +50.1 kcal/mol

C1N[C:2](=[NH:1])[O:3]CS1>>C(N[C:2]#[N:1])SC[OH:3]
broken N1–H4, C2–O3; formed O3–H4
activation energy 60.4 kcal/mol, ΔE = +8.7 kcal/mol

N=[C:1]1[NH:2]CSC[O:3]1>>N=[C:1]=[N:2]CSC[OH:3]
broken C1–O3, N2–H4; formed O3–H4
activation energy 63.9 kcal/mol, ΔE = +12.6 kcal/mol

CO[C@@H](C/C=C/N)[C@H:1]([OH:2])[PH2:3]>>COC(C/C=C/N)[CH:1]=[PH:3].[OH2:2]
broken C1–O2, P3–H4; formed O2–H4
activation energy 54.4 kcal/mol, ΔE = +10.4 kcal/mol

CO[C@@H](C/[CH:1]=[CH:2]/N)[C@@H](P)[OH:3]>>CO[C@H]1C[C@@H:1]([CH2:2]N)[O:3][C@@H]1P
broken O3–H4; formed C1–O3, C2–H4
activation energy 63.3 kcal/mol, ΔE = -6.2 kcal/mol

CO[C@@H](C/[CH:1]=C/[NH2:2])[C@H](O)P>>CO[C@@H](C[CH2:1]C=[NH:2])[C@H](O)P
broken N2–H3; formed C1–H3
activation energy 72.1 kcal/mol, ΔE = -1.0 kcal/mol

N/[CH:3]=[CH:2]/C[C@H](O[CH3:1])[C@H](O)P>>N[CH2:3][C@@H:2]1C[C@@H]([C@H](O)P)O[CH2:1]1
broken C1–H4; formed C1–C2, C3–H4
activation energy 100.3 kcal/mol, ΔE = -14.2 kcal/mol